Calculated barriers (gas phase, no zero-point energy; closed-shell steps only; machine-learned potential)

C/C(CN)=C(/O)[C@@H](C)[C@@H](O)Cl

| product | barrier (kJ/mol) | kind |
|---|---|---|
| C/C(CN)=C(/O)C(C)C=O.Cl | 148 ± 3 | loss of hydrogen chloride |
| C/C(CN)=C(O)\C(C)=C\Cl.O | 326 ± 3 | loss of water |


CN[C@@H](C)[C@@H](C)Br

| product | barrier (kJ/mol) | kind |
|---|---|---|
| Br.C=CC(C)NC | 216 ± 2 | loss of hydrogen bromide |
| Br.C/C=C(/C)NC | 223 ± 2 | loss of hydrogen bromide |
| C[NH2+]C(C)[C-](C)Br | 267 ± 2 | [1,3] hydrogen shift |
| C=CC(C)Br.CN | 312 ± 2 | loss of methylamine |
| C/C=N/C.CCBr | 430 ± 2 |  |
| C/C=N\C.CCBr | 434 ± 2 |  |


NC1CCCCN1O

| product | barrier (kJ/mol) | kind |
|---|---|---|
| NC1CCCC[NH+]1[O-] | 243 ± 2 |  |
| NC1=NCCCC1.O | 294 ± 9 | loss of water |
| NC1(O)CCCCN1 | 309 ± 2 |  |
| NC(O)N1CCCC1 | 315 ± 2 |  |
| C=CCCC(N)NO | 320 ± 2 |  |